Computed reactant, transition state and product (gas phase, electronic energies; from a machine-learned potential, ±3 kJ/mol)

C=C1C(=O)C1(F)NC → C=C=C([O-])/C(F)=[NH+]/C (ring opening)

14
reactant, positions in Å
C -1.55 -0.83 -1.28
C -0.39 -0.20 -1.16
C 0.60 0.74 -1.64
O 0.97 1.53 -2.47
C 0.93 -0.09 -0.43
F 1.80 -1.15 -0.53
N 0.96 0.55 0.81
C 0.00 0.13 1.82
H -2.28 -0.52 -2.01
H -1.78 -1.69 -0.67
H 1.16 1.53 0.77
H -1.04 0.25 1.48
H 0.17 -0.91 2.07
H 0.15 0.73 2.71

14
transition state, 55 kJ/mol above the reactant
C -1.93 -0.01 -1.39
C -0.62 0.07 -1.51
C 0.68 0.53 -1.70
O 1.41 0.73 -2.67
C 1.02 -0.03 -0.39
F 1.86 -1.05 -0.32
N 0.73 0.51 0.81
C 0.39 -0.34 1.94
H -2.56 0.82 -1.67
H -2.41 -0.91 -1.04
H 0.19 1.36 0.72
H -0.60 -0.78 1.82
H 1.13 -1.13 2.02
H 0.42 0.26 2.85

14
product, +27 kJ/mol relative to the reactant
C -1.95 0.86 -1.66
C -0.64 0.79 -1.65
C 0.61 0.22 -1.67
O 1.46 0.06 -2.57
C 0.98 -0.19 -0.29
F 2.15 -0.73 -0.12
N 0.24 -0.13 0.78
C 0.58 -0.63 2.10
H -2.48 1.79 -1.49
H -2.56 -0.01 -1.88
H -0.67 0.30 0.62
H -0.22 -1.28 2.46
H 1.50 -1.19 2.05
H 0.70 0.20 2.79

Changing bonds at start, saddle and product (Å; atoms numbered as listed): C2–C5 1.51, 1.99, 2.33


C=C1C[C@H](O)N(N)[C@@H]1CF → C=C(CC=O)C(CF)NN

21
reactant, positions in Å
C -1.77 1.30 -1.15
C -0.61 0.83 -0.70
C 0.64 0.60 -1.49
C 1.22 -0.66 -0.86
O 0.79 -1.76 -1.64
N 0.67 -0.72 0.49
N 1.66 -0.87 1.49
C -0.31 0.35 0.70
C -1.52 -0.14 1.45
F -1.14 -0.57 2.72
H -2.64 1.42 -0.52
H -1.88 1.59 -2.19
H 1.33 1.44 -1.33
H 0.47 0.48 -2.56
H 2.31 -0.65 -0.78
H 0.86 -2.53 -1.07
H 1.94 0.04 1.85
H 1.22 -1.36 2.27
H 0.15 1.17 1.28
H -1.96 -0.99 0.93
H -2.26 0.65 1.58

21
transition state, 166 kJ/mol above the reactant
C -1.65 1.52 -1.06
C -0.56 0.86 -0.69
C 0.69 0.65 -1.50
C 1.29 -0.65 -0.97
O 0.69 -1.78 -1.39
N 0.78 -0.73 0.50
N 1.75 -0.75 1.54
C -0.37 0.20 0.66
C -1.58 -0.57 1.13
F -1.30 -1.14 2.36
H -2.50 1.65 -0.41
H -1.71 1.97 -2.05
H 1.38 1.49 -1.35
H 0.49 0.56 -2.57
H 2.39 -0.65 -0.93
H 0.48 -1.75 -0.02
H 1.99 0.21 1.77
H 1.29 -1.14 2.36
H -0.10 0.94 1.42
H -1.82 -1.36 0.42
H -2.45 0.09 1.25

21
product, +43 kJ/mol relative to the reactant
C -1.68 0.70 -1.32
C -0.49 0.59 -0.73
C 0.78 0.78 -1.51
C 1.39 -0.53 -1.97
O 0.79 -1.56 -2.08
N 0.84 -0.69 0.84
N 1.41 -0.85 2.14
C -0.29 0.24 0.73
C -1.58 -0.25 1.36
F -1.38 -0.51 2.72
H -2.61 0.54 -0.81
H -1.74 0.97 -2.37
H 1.53 1.31 -0.93
H 0.59 1.37 -2.41
H 2.46 -0.46 -2.26
H 0.58 -1.60 0.50
H 2.09 -0.12 2.26
H 0.71 -0.76 2.86
H 0.02 1.15 1.25
H -1.90 -1.19 0.90
H -2.37 0.49 1.30

Bond lengths, start to saddle to product (Å; atoms in order): C4–N6 1.46, 1.57, 2.87; O5–H16 0.96, 1.39, 2.59; N6–H16 2.40, 1.19, 1.01